Addition: 6 computed examples (electronic energies, gas phase; relative to separate molecules; closed-shell steps only; from a machine-learned potential)

(barrier, reaction energy; kJ/mol)
C=C1C(=C)C1N.CN(C)NC=N | C=C1C(N)=C1CC(N)NN(C)C | 147 ± 4 | -85 ± 4
O=C1N=CCO1.O=C=CSC=S | O=CC(SC=S)n1ccoc1=O | 188 ± 4 | -101 ± 4
CPC(C)=S.S=CCC1CO1 | C/P=C(\C)S[C@H](S)C[C@@H]1CO1 | 30 ± 3 | -81 ± 3
COC1(S)C=C1.N=N/C(Br)=C\O | OC/C(Br)=N\NCOC1(S)C=C1 | 274 ± 9 | -85 ± 4
CC/C=C/NO.Cc1csnc1F | CC[C@H](/C=N\O)N1SC=C(C)[C@H]1F | 211 ± 4 | -10 ± 4
CC(=O)/N=C\N.CC(S)CC=S | C[C@H](CC=S)S[C@](C)(O)/N=C\N | 150 ± 4 | +3 ± 4